[1,5] hydrogen shift: 14 computed examples (electronic energies, gas phase; closed-shell steps only; ±0.6 kcal/mol)

(barrier, reaction energy; kcal/mol)
CC1=NC/C(=C\CN)SC1=S>>CC1=C([S-])S/C(=C/C[NH3+])C=N1  35.4  31.3
C=CN(CCl)/C(C)=N/N=C>>C=CN(CCl)C(=C)/N=N\C  55.2  25.2
C/C=C(/C#CCl)C=O>>C=CC(=C=CCl)C=O  73.8  -5.0
N/C(Cl)=C(\C(=O)O)N(N)P>>N=C(Cl)C(=C(O)O)N(N)P  13.8  13.1
C#C/C=C1\CCC(=O)C1(C)C>>C=C=CC1=CCC(=O)C1(C)C  47.9  -2.9
CC1CC=CC(OO)=N1>>CC1=NC(OO)=CCC1  50.6  6.9
S=C/C=C/C1CC1>>S/C=C\C=C1CC1  60.0  12.5
CC1=CC(C=O)=NC1>>Cc1c[nH]c(C=O)c1  33.9  -18.3
C/C(S)=C(/C)C(=O)O>>C=C(S)C(C)=C(O)O  38.0  24.2
CC(C#N)=C1NN1>>CC(=C=N)C1=NN1  58.7  21.8
C/C=C\C(F)=C(\C)COC>>C=C/C=C(/F)C(C)COC  40.0  -1.0
C=C=C=C/C(N)=C/C(=C)C>>C=C=C=CC(=N)C=C(C)C  30.8  1.3
C/C(=C(/F)C#N)N(C)N>>C=C(C(F)=C=N)N(C)N  66.3  30.4
CC1=CC(C=O)=NC1>>CC1=C/C(=C\O)N=C1  79.3  2.0